Computed reactant, transition state and product (gas phase, no zero-point energy; ±0.02 eV)

N#CCC1CN=N1 → C=N/N=C/CC#N (ring opening)

12
reactant, positions in Å
N -2.49 1.62 -0.41
C -1.50 1.12 -0.73
C -0.24 0.46 -1.08
C 0.60 0.23 0.17
C 0.18 -0.89 1.13
N 1.45 -1.54 0.70
N 1.79 -0.62 -0.10
H -0.47 -0.49 -1.55
H 0.30 1.07 -1.79
H 0.88 1.18 0.63
H -0.70 -1.46 0.86
H 0.16 -0.65 2.19

12
transition state, 1.50 eV above the reactant
N -2.31 2.08 -0.59
C -1.41 1.41 -0.90
C -0.28 0.57 -1.26
C 0.50 0.15 -0.04
C 0.30 -1.15 1.49
N 1.58 -1.30 1.01
N 1.52 -0.76 -0.17
H -0.64 -0.30 -1.80
H 0.38 1.12 -1.93
H 0.65 0.92 0.72
H -0.49 -1.60 0.91
H 0.13 -1.10 2.56

12
product, -0.43 eV relative to the reactant
N -1.90 2.85 -1.46
C -1.14 1.98 -1.49
C -0.17 0.89 -1.51
C 0.27 0.52 -0.12
C 0.48 -2.06 1.97
N 0.65 -0.86 1.57
N 0.17 -0.70 0.25
H -0.60 0.02 -1.99
H 0.70 1.22 -2.09
H 0.66 1.29 0.54
H 0.02 -2.81 1.34
H 0.80 -2.30 2.97

Changing bonds at start, saddle and product (Å; atoms numbered as listed): C4–C5 1.54, 2.02, 3.32